Isomers, calculated energies in kcal/mol (gas phase, electronic energies; best shapes found; machine-learned potential, ±0.6 kcal/mol)

| isomer | energy |
|---|---|
| NNC[C@H]1NN=CN(N)[C@@H]1O | 0.0 |
| NNC[C@H]1N=NCN(N)[C@@H]1O | 19.0 |
| C=N/N=C(/CNN)C(O)NN | 21.4 |
| NNC/N=N\C(C=O)CNN | 34.0 |
| NNC[C@H]1[N-]N=CN([NH3+])[C@@H]1O | 61.5 |
| NNCC1N=NCN([NH3+])[C-]1O | 91.0 |

| isomer | energy |
|---|---|
| C=CPCC(=O)S | 0.0 |
| CC1OC(S)=CP1 | 3.0 |
| CC(O)PC=C=S | 15.5 |
| CC=[PH]=CC(=O)S | 25.9 |
| C=CO/C(S)=C\P | 29.1 |
| CC1[OH+]C(S)=C[P-]1 | 58.1 |